[R]C=CCCl with hydrogen sulfide (addition): calculated barriers for 7 substituents R (gas phase, electronic energies; relative to separate molecules; lowest routes found; ±0.6 kcal/mol)

R = dimethylphosphino: CP(C)/C=C/CCl.S → CP(C)C(S)CCCl

| R | barrier relative to R = H (kcal/mol) | reaction energy (kcal/mol) |
|---|---|---|
| mercapto | -6 | -20 |
| methoxymethyl | -3 | -22 |
| isopropyl | -3 | -21 |
| dimethylphosphino | -3 | -21 |
| benzyl | -2 | -22 |
| chloromethyl | -2 | -21 |
| H | 0 | -23 |
(R = H: 51 kcal/mol)